Calculated relative energies of isomers, kcal/mol (electronic energies, gas phase; best shapes found; machine-learned potential, ±0.6 kcal/mol)

isomer,energy
CC1=C2BOC=CC12,0
C/C=C1/BOC2C=C12,18
CC#CBOC1C=C1,25